Loss of carbon dioxide, calculated (gas phase, electronic energies; products apart; closed-shell steps only; machine-learned potential, ±0.7 kcal/mol)

reaction energy, barrier in kcal/mol
C=C1[C@@H](C(=O)O)CC[C@@H]1S | C=C1CCCC1S.O=C=O | -5 | 77
C=C1[C@@H](C(=O)O)CC[C@@H]1S | CC1=CCCC1S.O=C=O | -10 | 41
CNC(C)OC(=S)C(=O)O | CNC(C)OC=S.O=C=O | -5 | 74
O=C(O)N(CF)CBr | FCNCBr.O=C=O | 0 | 48